Computed reactant, transition state and product (gas phase, no zero-point energy; from a machine-learned potential, ±0.03 eV)

C=CCO/C=C/F → C=CCC(F)C=O ([3,3] sigmatropic shift)

14
reactant, positions in Å
C 0.1 1.9 1.3
C 0.8 1.2 0.3
C 1.3 -0.2 0.4
O 0.8 -1.0 -0.6
C -0.6 -1.2 -0.6
C -1.3 -1.4 -1.7
F -2.6 -1.8 -1.6
H -0.2 2.9 1.1
H -0.1 1.4 2.2
H 0.9 1.7 -0.7
H 1.0 -0.6 1.4
H 2.3 -0.2 0.3
H -1.0 -1.3 0.4
H -0.9 -1.3 -2.7

14
transition state, 1.15 eV above the reactant
C -0.4 1.2 0.4
C 0.9 1.1 0.1
C 1.6 -0.0 0.5
O 0.9 -1.4 -0.5
C -0.4 -1.4 -0.3
C -1.2 -0.5 -0.9
F -2.6 -0.5 -0.6
H -1.0 2.0 -0.1
H -0.8 0.8 1.3
H 1.3 1.6 -0.8
H 1.4 -0.5 1.5
H 2.7 -0.2 0.2
H -0.8 -2.0 0.6
H -1.0 0.0 -1.8

14
product, -0.97 eV relative to the reactant
C -0.5 0.7 0.3
C 1.0 0.9 0.0
C 1.9 0.6 0.9
O 0.4 -2.1 -1.1
C -0.6 -1.7 -0.6
C -1.1 -0.2 -0.8
F -2.5 -0.2 -0.6
H -1.0 1.7 0.1
H -0.7 0.3 1.3
H 1.3 1.3 -0.9
H 1.6 0.2 1.9
H 2.9 0.8 0.7
H -1.3 -2.3 0.1
H -0.9 0.1 -1.8

Bond lengths, start to saddle to product (Å; atoms in order): C3–O4 1.43, 1.88, 3.74; C1–C6 4.61, 2.23, 1.52


C=CCO/C=C\c1ccc(F)cc1 → C=CCC(C=O)c1ccc(F)cc1 ([3,3] sigmatropic shift)

24
reactant, positions in Å
C 1.4 2.5 -0.1
C 2.3 1.6 0.3
C 1.8 0.4 1.2
O 2.3 -0.8 0.6
C 2.0 -1.1 -0.7
C 0.8 -1.1 -1.2
C -0.6 -0.9 -0.6
C -1.6 -0.4 -1.4
C -2.9 -0.2 -0.8
C -3.1 -0.6 0.5
F -4.3 -0.5 1.0
C -2.1 -1.2 1.2
C -0.8 -1.3 0.7
H 1.8 3.4 -0.7
H 0.4 2.4 0.0
H 3.3 1.7 0.2
H 2.3 0.5 2.2
H 0.7 0.4 1.3
H 2.8 -1.3 -1.3
H 0.8 -1.3 -2.3
H -1.4 -0.1 -2.4
H -3.7 0.2 -1.4
H -2.3 -1.5 2.2
H -0.0 -1.8 1.3

24
transition state, 1.24 eV above the reactant
C 1.4 1.6 -0.4
C 2.4 1.4 0.5
C 2.2 0.6 1.6
O 2.0 -1.3 0.7
C 1.9 -1.1 -0.6
C 0.7 -0.7 -1.2
C -0.6 -0.6 -0.6
C -1.7 -0.1 -1.4
C -3.0 0.0 -0.9
C -3.2 -0.5 0.4
F -4.5 -0.4 0.8
C -2.2 -1.0 1.2
C -0.9 -1.1 0.7
H 1.6 2.1 -1.3
H 0.4 1.6 -0.1
H 3.5 1.5 0.2
H 2.9 0.2 2.3
H 1.1 0.5 2.0
H 2.8 -1.2 -1.2
H 0.8 -0.5 -2.3
H -1.4 0.3 -2.4
H -3.8 0.4 -1.5
H -2.5 -1.4 2.1
H -0.1 -1.5 1.3

24
product, -0.75 eV relative to the reactant
C 1.5 1.2 -0.6
C 2.0 1.0 0.8
C 1.6 1.6 1.8
O 1.7 -2.3 -0.8
C 1.8 -1.2 -1.3
C 0.8 -0.1 -1.2
C -0.5 -0.4 -0.6
C -1.7 -0.1 -1.2
C -2.9 -0.4 -0.6
C -3.0 -0.9 0.6
F -4.1 -1.2 1.2
C -1.8 -1.3 1.3
C -0.6 -1.0 0.7
H 2.3 1.4 -1.3
H 0.8 2.0 -0.6
H 2.8 0.2 0.9
H 2.0 1.5 2.8
H 0.8 2.4 1.7
H 2.8 -0.9 -1.8
H 0.6 0.2 -2.3
H -1.7 0.3 -2.2
H -3.9 -0.1 -1.1
H -1.9 -1.7 2.3
H 0.3 -1.3 1.2

Changing bonds at start, saddle and product (Å; atoms numbered as listed): C3–O4 1.44, 2.10, 4.74; C1–C6 3.86, 2.54, 1.55


N=C1CSC1(F)/N=C\O → F.N=C1CS/C1=N/C=O (loss of hydrogen fluoride)

14
reactant, positions in Å
N 0.2 0.1 -2.4
C 0.1 0.6 -1.3
C -0.2 2.0 -0.9
S -0.7 1.5 0.8
C 0.1 -0.0 0.1
F 1.4 -0.1 0.6
N -0.5 -1.3 0.2
C -0.3 -2.0 1.3
O 0.4 -1.8 2.3
H 0.3 -0.9 -2.3
H 0.6 2.7 -0.8
H -1.0 2.5 -1.4
H -0.9 -2.9 1.3
H 1.0 -1.0 2.2

14
transition state, 0.53 eV above the reactant
N 0.2 0.1 -2.2
C -0.1 0.6 -1.1
C -0.2 2.0 -0.8
S -1.1 1.5 0.8
C -0.5 0.0 0.2
F 1.4 0.2 0.8
N -0.8 -1.2 0.6
C -0.2 -2.1 1.2
O 1.0 -2.0 1.7
H 0.1 -1.0 -2.2
H 0.7 2.5 -0.5
H -0.8 2.6 -1.4
H -0.6 -3.1 1.3
H 1.3 -1.0 1.4

14
product, -0.27 eV relative to the reactant
N 0.4 -0.1 -1.8
C -0.2 0.5 -0.8
C -0.5 2.0 -0.7
S -1.4 1.7 0.8
C -0.8 0.1 0.5
F 2.1 0.2 1.1
N -0.9 -1.0 1.1
C -0.2 -2.1 0.8
O 1.0 -2.2 0.7
H 0.5 -1.1 -1.6
H 0.4 2.6 -0.5
H -1.0 2.4 -1.5
H -0.8 -3.0 0.7
H 1.8 -0.7 1.0

Changing bonds at start, saddle and product (Å; atoms numbered as listed): C5–F6 1.42, 1.99, 3.01; O9–H14 0.97, 1.08, 1.71; F6–H14 1.89, 1.29, 0.94